Computed reactions, easiest found (gas phase, no zero-point energy; products apart; closed-shell steps only)

Reactions of CC(=O)c1nccc(B(O)O)n1

| product | barrier (kcal/mol) | reaction energy (kcal/mol) |
|---|---|---|
| C=C=O.OB(O)c1ccncn1 | 97 ± 1 | 28 ± 1 |


Reactions of FCc1ccnc(C(F)F)n1

| product | barrier (kcal/mol) | reaction energy (kcal/mol) |
|---|---|---|
| F/C=C1\C=CN=C(C(F)F)N1 | 76 ± 1 | 20 ± 1 |
| F/C=C1/N=CC(F)C(CF)=N1 | 100 ± 1 | 36 ± 1 |
| FC[C-]1C=CN(C(F)F)C#[N+]1 | 112 ± 1 | 49 ± 1 |
| FCC1=C=CNC(C(F)F)=N1 | 127 ± 1 | 60 ± 1 |


Reactions of NC(=O)c1nccc(C2CO2)n1

| product | barrier (kcal/mol) | reaction energy (kcal/mol) |
|---|---|---|
| N=C(O)c1nccc(C2CO2)n1 | 49 ± 1 | 12 ± 1 |
| CC(=O)c1ccnc(C(N)=O)n1 | 62 ± 2 | -28 ± 1 |


Reactions of CN(C)c1ccncn1

| product | barrier (kcal/mol) | reaction energy (kcal/mol) |
|---|---|---|
| C/N=c1\ccncn1C | 76 ± 1 | 10 ± 1 |
| CN(C)C1=C=CNC=N1 | 111 ± 1 | 48 ± 1 |